Easiest reactions found, calculated (electronic energies, gas phase; products apart, ions in contact; machine-learned potential)

{"reactant": "CN(CN(C=O)CN=O)[SiH2]N", "reactions_kcal_mol": [{"product": "CN1CN(CN=O)CO[SiH]1N", "barrier": 44, "reaction_energy": -22, "error": 1}, {"product": "C=O.CN(/C=N/CN=O)[SiH2]N", "barrier": 77, "reaction_energy": 31, "error": 1, "type": "loss of formaldehyde"}, {"product": "C[SiH](N)NCN(C=O)CN=O", "barrier": 117, "reaction_energy": -18, "error": 2}]}

{"reactant": "C[C@@H](C(=O)Br)[C@]1(N)CN1", "reactions_kcal_mol": [{"product": "Br.C[C@H]1C(=O)N[C@]12CN2", "barrier": 28, "reaction_energy": 17, "error": 1, "type": "loss of hydrogen bromide"}, {"product": "CC(=C=O)C1(N)C[NH2+]1.[Br-]", "barrier": 40, "reaction_energy": 21, "error": 1, "type": "loss of bromide"}, {"product": "C/C(C(=O)Br)=C(\\N)CN", "barrier": 49, "reaction_energy": -21, "error": 1}, {"product": "C/C=C(/O)Br.N=C1CN1", "barrier": 56, "reaction_energy": 48, "error": 1}, {"product": "CC(C(=O)Br)C1=NC1.N", "barrier": 58, "reaction_energy": 25, "error": 1, "type": "loss of ammonia"}, {"product": "CC(C(=O)Br)/C(N)=C\\N", "barrier": 64, "reaction_energy": -13, "error": 1}, {"product": "C=N[C@@H](N)[C@@H](C)C(=O)Br", "barrier": 76, "reaction_energy": -9, "error": 1}, {"product": "C/C(=C(/O)Br)C1(N)CN1", "barrier": 81, "reaction_energy": 16, "error": 1, "type": "[1,3] hydrogen shift"}, {"product": "CC(C(=N)CN)C(=O)Br", "barrier": 81, "reaction_energy": -14, "error": 1}]}